Calculated reactions, lowest barriers found (electronic energies, gas phase; products apart; closed-shell steps only; machine-learned potential, ±0.8 kcal/mol)

From CC[C@](O)(F)[C@@](C)(CC)ON
1. CCC(=O)C(C)(CC)ON.F; ΔE 10.6 kcal/mol; activation energy 47.0 kcal/mol  (loss of hydrogen fluoride)
2. C/C=C(\O)C(C)(CC)ON.F; ΔE 19.3 kcal/mol; activation energy 59.0 kcal/mol  (loss of hydrogen fluoride)